Calculated relative energies of isomers, kcal/mol (gas phase, electronic energies; best shapes found)

C[Si@@H]1CC[C@@](P)(Cl)C1 < C[SiH](C)CCC(=P)Cl < CC[SiH](C)CC(=P)Cl
0.0, 13.0 ± 0.6, 13.4 ± 0.6

C=CCNC(=O)CC < CCC1=NCCCO1 < C/C=C1\NCCCO1 < C=CCN/C(O)=C\C < CC=C=NCCCO
0.0, 1.3 ± 0.6, 16.2 ± 0.6, 26.3 ± 0.6, 34.9 ± 0.6

C=C1CC[C@@H](O)[C@@H]1CN < C/C(=C/CN)CCC=O < C=C(CC)C(C=O)CN < C=C(CCN)CCC=O
0.0, 5.8 ± 0.6, 6.5 ± 0.6, 6.9 ± 0.6

CC1COC(=N)C1 < CC(CO)CC#N < CC(C=C=N)CO < C[C@@H]1[C@H](O)[C@@H]1[C]N
0.0, 3.0 ± 0.5, 30.5 ± 0.5, 61.5 ± 0.5

C=C([O-])C#N < N=C1C=C1[O-] < [CH-]=C(O)C#N < [O-]C1=C=NC1
0.0, 37.0 ± 0.4, 37.9 ± 0.3, 61.1 ± 0.4

O=C1SN=CC1=S < N#CC(=[SH+])C(=O)[S-] < O=C1SN=C=C1S
0.0, 33.2 ± 2.1, 47.9 ± 2.1